Computed reactions, easiest found (electronic energies, gas phase; products apart; closed-shell steps only; machine-learned potential)

Start: C[Si](C)(C)O/C=C/C1CCC1

| product | barrier (kcal/mol) | reaction energy (kcal/mol) | kind |
|---|---|---|---|
| CC/C=C/C=C/O[Si](C)(C)C | 69.0 ± 2.1 | -9.3 ± 0.8 |  |
| C[Si](C)(C)O[C@H]1[C@@H]2CCC[C@@H]21 | 79.4 ± 2.2 | -11.9 ± 0.8 |  |
| C=C(/C=C/O[Si](C)(C)C)CC | 80.4 ± 2.2 | -9.2 ± 0.8 |  |
| C.C=[Si](C)O/C=C/C1CCC1 | 93.9 ± 0.8 | +54.5 ± 0.8 | loss of methane |